Calculated reaction energies (electronic energies, gas phase; relative to separate molecules; machine-learned potential, ±0.8 kcal/mol)

N#C/[C:3](Cl)=C\[OH:4].N[C:1](NO)=[O:2] → N#C[C@:3](Cl)(C=[O:4])[C@@:1](N)(NO)[OH:2] (addition): broken O4–H5; formed C1–C3, O2–H5; ΔE = +5.1 kcal/mol

N#C/[C:3](Cl)=[CH:4]\O.ONC([NH2:1])=[O:2] → N#C[C@H:3](Cl)[C@H:4](O)[O:2]C(NO)=[NH:1] (addition): broken N1–H5; formed O2–C4, H5–C3; ΔE = -1.9 kcal/mol